Computed activation energies (gas phase, electronic energies; relative to separate molecules; ±0.6 kcal/mol)

Start: C=CC(=C)C.O=CC1=CC(=O)OC1=O
- CC1=CC[C@]2(C=O)C(=O)OC(=O)[C@@H]2C1: Ea = 7.3 kcal/mol  ([4+2] cycloaddition)
- CC1=CC[C@H]2C(=O)OC(=O)[C@@]2(C=O)C1: Ea = 12.0 kcal/mol  ([4+2] cycloaddition)
- CC1=CCC(C2=CC(=O)OC2=O)OC1: Ea = 22.6 kcal/mol  ([4+2] cycloaddition)
- CC(C)=CCC(=O)C1=CC(=O)OC1=O: Ea = 35.8 kcal/mol  (addition)
- C=C(C)[C@H]1COC2=C(C=O)[C@@H]1C(=O)O2: Ea = 58.9 kcal/mol  ([4+2] cycloaddition)